Calculated reactions (gas phase, electronic energies)

F[C@H:1]1[S:2]N[C@@H:3]2CC[N:4]12 → F/[CH:1]=[N:4]/CC/[CH:3]=[NH+]\[S-:2] (rearrangement): broken C1–S2, C3–N4; activation energy 21.6 ± 0.6 kcal/mol, ΔE = +4.6 ± 0.6 kcal/mol

F[C@@H]1N2CC[C@H:3]2[NH:2][S:1]1 → FC(N1CC[C:3]1=[NH:2])[SH:1] (rearrangement): broken S1–N2, C3–H4; formed S1–H4; activation energy 69.4 ± 2.1 kcal/mol, ΔE = -6.0 ± 0.6 kcal/mol